Easiest reactions found, calculated (gas phase, no zero-point energy; products apart; machine-learned potential)

reaction, reaction energy, barrier (kcal/mol)
CCO/C=C1\OCS1 >> C=[O+]/C([S-])=C\OCC  +23 ± 2  32 ± 2
CCO/C=C1\OCS1 >> C=[S+]/C([O-])=C/OCC  +6 ± 1  40 ± 2
CCO/C=C1\OCS1 >> C=C.O=CC1OCS1  +10 ± 1  49 ± 1
CCOC(=O)COC >> C=C.COCC(=O)O  +18 ± 1  54 ± 1
CCOC(=O)COC >> CCO/C(O)=C\OC  +29 ± 1  75 ± 1
CCOC(=O)COC >> CCO.COC=C=O  +51 ± 1  80 ± 1
CCOC(=O)COC >> CC=O.COC[C]O  +77 ± 1  104 ± 1
C=C=C(CCl)N=C=CC >> C=CC1=NC1(C=C)CCl  -6 ± 1  55 ± 1
C=C=C(CCl)N=C=CC >> C=C/C(CCl)=N/C#CC  -10 ± 1  81 ± 1
O=C1C(F)=C1Cl >> O=C(Cl)C#CF  -3 ± 1  34 ± 1
O=C1C(F)=C1Cl >> O=C(F)C#CCl  -21 ± 1  39 ± 1
O=C1C(F)=C1Cl >> FC#CCl.[C-]#[O+]  +12 ± 1  60 ± 2